[R]C=CC#N with vinyl alcohol ([4+2] cycloaddition): calculated barriers for 6 substituents R (electronic energies, gas phase; relative to separate molecules; lowest routes found; machine-learned potential, ±3 kJ/mol)

R = methoxy: C=CO.CO/C=C/C#N → CO[C@@H]1C=C=N[C@@H](O)C1

barrier relative to R = H, reaction energy (kJ/mol)
R = fluoro, -5, +53
R = H, 0, +57
R = propargyl, +3, +63
R = dihydroxyboryl, +16, +74
R = phenoxy, +24, +67
R = methoxy, +41, +85
(R = H: 131 kJ/mol)